Calculated reactions and barriers (electronic energies, gas phase; reactants and products apart; closed-shell steps only; machine-learned potential)

CCC#CC1=[C:1]([CH2:2]C)[CH2:3]1>>CCC#CC(/[CH:1]=[CH:2]/C)=[CH2:3]
broken C1–C3, C2–H4; formed C1–H4
barrier 286 ± 2 kJ/mol   ΔE -132 ± 2 kJ/mol

---

CC1(C[NH2:1])CC[C:2]1=S>>C[C@]12CC[C@@:2]1([S-])[NH2+:1]C2
formed N1–C2
barrier 108 ± 2 kJ/mol   ΔE 105 ± 2 kJ/mol

C[C:1]1([CH2:2][NH2:3])CCC1=[S:4]>>C[C:1]1=C([SH:4])CC1.[CH2:2]=[NH:3]
broken C1–C2, N3–H5; formed S4–H5
barrier 166 ± 2 kJ/mol   ΔE 122 ± 2 kJ/mol

C[C:1]1(CN)[CH2:2][CH2:3][C:4]1=S>>C[C:1]1(CN)[CH2:2][C:4](=S)[CH2:3]1
broken C1–C4, C2–C3; formed C1–C3, C2–C4
barrier 206 ± 2 kJ/mol   ΔE 8 ± 2 kJ/mol

CC1(CN)C[CH2:1][C:2]1=[S:3]>>CC1(CN)C[CH2:1][S:3][C:2]1
broken C1–C2; formed C1–S3
barrier 265 ± 9 kJ/mol   ΔE 99 ± 2 kJ/mol

CC1(C[NH2:1])C[CH2:2][C:3]1=S>>CC1(C[CH3:2])C[NH:1][C:3]1=S
broken N1–H4, C2–C3; formed N1–C3, C2–H4
barrier 328 ± 2 kJ/mol   ΔE -59 ± 2 kJ/mol

---

C/C(=[C:1](\C)CP)[SiH:2](C)[CH2:3][OH:4]>>C/C([CH:1](C)CP)=[SiH:2]\C.[CH2:3]=[O:4]
broken Si2–C3, O4–H5; formed C1–H5
barrier 218 ± 3 kJ/mol   ΔE 181 ± 3 kJ/mol

C/C(CP)=C(\C)[SiH:1](C)C[OH:2]>>C/C(CP)=C(\C)[Si:1]1(C)C[O:2]1.[H:3][H:4]
broken Si1–H3, O2–H4; formed Si1–O2, H3–H4
barrier 262 ± 3 kJ/mol   ΔE 73 ± 3 kJ/mol

C/C(CP)=C(\C)[SiH:1](C)[CH2:2][OH:3]>>C/C(CP)=C(\C)[Si:1](C)=[CH2:2].[OH2:3]
broken Si1–H4, C2–O3; formed O3–H4
barrier 308 ± 3 kJ/mol   ΔE 97 ± 3 kJ/mol

C/C(=C(/CP)[CH3:1])[SiH:2](CO)[CH3:3]>>C/C(C(CP)=[CH2:1])=[SiH:2]/CO.[CH4:3]
broken C1–H4, Si2–C3; formed C3–H4
barrier 409 ± 3 kJ/mol   ΔE 199 ± 3 kJ/mol

---

Cn1oo[c:1](C)[cH:2]s1.O=c1[nH][cH:3]c([OH:4])o1>>CN1OO[C@@:1](C)([C@H:3]2NC(=O)OC2=[O:4])[CH2:2]S1
broken O4–H5; formed C1–C3, C2–H5
barrier 84 ± 4 kJ/mol   ΔE -211 ± 4 kJ/mol

Cn1oo[c:1](C)[cH:2]s1.O=c1[nH][cH:3]c([OH:4])o1>>CN1OO[C@@H:1](C)[C@H:2]([C@@H:3]2NC(=O)OC2=[O:4])S1
broken O4–H5; formed C1–H5, C2–C3
barrier 110 ± 4 kJ/mol   ΔE -198 ± 4 kJ/mol